[1,6] hydrogen shift: 10 computed examples (gas phase, electronic energies; closed-shell steps only; machine-learned potential)

barrier, reaction energy in kJ/mol
CC#C[CH-]C#N → C=C=C=C[C-]=N: 244 ± 2, 195 ± 2
N#C[CH-]CC(=O)O → N=C=CCC(=O)[O-]: 110 ± 2, 55 ± 2
OCCN1C=CCC1 → [O-]CC[N+]1=CCCC1: 220 ± 2, 168 ± 2
C=NN(CC)CC(C)S → CC/[N+](CC(C)[S-])=N\C: 178 ± 3, 126 ± 3
CC(=O)C[CH-]C#N → C=C([O-])CC=C=N: 165 ± 2, 105 ± 2
N=C=NN1C=CCC1 → N#C[N-][N+]1=CCCC1: 183 ± 2, -40 ± 2
C=C(OC=S)C(C)N=N → C=C(OC[S-])C(C)[N+]#N: 172 ± 9, 143 ± 9
CC(=N)N=C=CN → C/C(N)=N/[C]C=N: 137 ± 3, 77 ± 2
C=C=C1C[BH-](O)C1=[NH2+] → C#CC1=C(N)[BH-]([OH2+])C1: 207 ± 3, 77 ± 2
C=C(C)N(C#CS)NC → CN[N+](C#C[S-])=C(C)C: 170 ± 3, 2 ± 3